Lowest calculated barriers found (gas phase, electronic energies)

# COC1C(O)=CSN1C

| product | reaction energy (kcal/mol) | barrier (kcal/mol) | kind |
|---|---|---|---|
| CO[C@@H]1N(C)[C@@]1(O)C=S | +16.1 ± 0.7 | 54.1 ± 2.1 | [1,3] shift of a group |
| CN(C)S/C=C(/O)C=O | -3.1 ± 0.7 | 60.2 ± 0.6 |  |
| C/N=C(/OC)C(O)C=S | -5.7 ± 0.7 | 63.5 ± 0.7 |  |
| C=N[C@@H](OC)[C@H](O)C=S | +3.5 ± 0.7 | 64.5 ± 0.7 |  |
| COC1C(=O)CSN1C | -6.7 ± 0.6 | 69.8 ± 0.6 | [1,3] hydrogen shift |
| CNC(OC)C(=O)C=S | -0.1 ± 0.6 | 81.3 ± 0.6 |  |